Calculated start, saddle point and product (electronic energies, gas phase; ±3 kJ/mol)

C/C(C=O)=C1/CCNN1 → C/C(=C/O)C1=CCNN1 ([1,5] hydrogen shift)

19
reactant, positions in Å
C 0.30 0.35 -2.37
C -0.22 0.72 -1.02
C -1.12 1.86 -0.90
O -1.58 2.33 0.13
C 0.14 0.00 0.08
C -0.30 0.16 1.51
C -0.08 -1.26 2.03
N 1.06 -1.78 1.26
N 1.00 -1.07 0.02
H -0.05 1.05 -3.13
H 1.39 0.35 -2.39
H -0.03 -0.65 -2.68
H -1.39 2.31 -1.87
H -1.31 0.52 1.58
H 0.35 0.89 2.01
H -0.95 -1.87 1.82
H 0.15 -1.31 3.09
H 1.91 -1.48 1.71
H 0.96 -1.67 -0.79

19
transition state, 125 kJ/mol above the reactant
C 0.56 0.53 -2.35
C -0.04 0.79 -1.00
C -1.14 1.62 -0.84
O -1.76 1.82 0.27
C 0.25 -0.03 0.11
C -0.24 0.17 1.43
C -0.11 -1.19 2.10
N 0.85 -1.95 1.25
N 0.85 -1.25 -0.00
H 0.18 1.25 -3.07
H 1.64 0.61 -2.33
H 0.31 -0.46 -2.74
H -1.57 2.09 -1.72
H -1.34 0.93 0.99
H 0.10 1.06 1.96
H -1.06 -1.72 2.10
H 0.27 -1.16 3.11
H 1.78 -1.82 1.62
H 0.68 -1.83 -0.81

19
product, +51 kJ/mol relative to the reactant
C 0.86 0.73 -2.13
C -0.11 0.77 -0.99
C -1.17 1.60 -1.02
O -2.13 1.72 -0.08
C 0.09 -0.14 0.14
C -0.08 0.05 1.46
C 0.13 -1.26 2.17
N 0.75 -2.11 1.13
N 0.55 -1.45 -0.14
H 0.61 1.50 -2.87
H 1.88 0.90 -1.79
H 0.85 -0.24 -2.63
H -1.34 2.27 -1.85
H -1.96 1.06 0.60
H -0.31 0.99 1.94
H -0.82 -1.68 2.52
H 0.80 -1.19 3.03
H 1.75 -2.09 1.27
H -0.12 -1.98 -0.68

Bond lengths, start to saddle to product (Å; atoms in order): C6–H14 1.08, 1.41, 2.29; O4–H14 2.33, 1.21, 0.97